Calculated start, saddle point and product (electronic energies, gas phase; machine-learned potential, ±0.6 kcal/mol)

C=N[SiH2]O/C=C/C → C=N[SiH2]C(C)C=O ([1,3] shift of a group)

Reactant (Å):
C -0.3 -2.8 -0.1
N -0.5 -2.6 1.2
Si -0.9 -1.1 1.9
O -1.1 0.1 0.8
C -0.0 0.8 0.2
C -0.1 1.5 -0.9
C 1.0 2.3 -1.5
H 0.0 -3.8 -0.5
H -0.3 -2.0 -0.8
H 0.2 -0.8 2.8
H -2.2 -1.3 2.5
H 0.9 0.8 0.8
H -1.0 1.4 -1.5
H 1.9 2.2 -0.8
H 0.7 3.3 -1.6
H 1.3 1.9 -2.5

Transition state (Å), 41.1 kcal/mol above it:
C -0.3 -2.1 -1.1
N -0.2 -2.1 0.2
Si -0.6 -0.7 1.3
O -1.0 1.1 2.0
C -0.3 1.6 1.1
C -0.1 0.9 -0.1
C 1.0 1.1 -1.1
H -0.1 -3.1 -1.6
H -0.5 -1.3 -1.7
H 0.5 -0.8 2.3
H -1.9 -1.2 1.7
H 0.3 2.5 1.3
H -1.1 0.6 -0.5
H 1.9 1.6 -0.6
H 0.7 1.7 -1.9
H 1.4 0.1 -1.4

Product (Å), at 19.3 kcal/mol:
C -0.3 -2.3 -1.3
N -0.2 -2.3 -0.0
Si -0.3 -0.9 1.0
O -1.3 1.8 2.0
C -0.6 1.9 1.0
C -0.3 0.7 0.1
C 1.0 1.0 -0.6
H -0.2 -3.2 -1.9
H -0.5 -1.4 -1.9
H 0.8 -0.9 2.0
H -1.6 -1.1 1.8
H -0.1 2.8 0.8
H -1.1 0.7 -0.6
H 1.9 1.0 0.1
H 1.0 1.9 -1.2
H 1.3 0.2 -1.4

Changing bonds at start, saddle and product (Å; atoms numbered as listed): Si3–O4 1.65, 1.94, 3.04; Si3–C6 3.87, 2.16, 1.89


C[C@]1(F)CCN=N[C@@H]1Cl → CC1(F)C=NN=CC1.Cl (loss of hydrogen chloride)

Reactant (Å):
C 0.0 1.1 -1.7
C 0.4 0.4 -0.4
F 1.8 0.4 -0.3
C -0.0 -1.1 -0.4
C -0.2 -1.6 1.1
N 0.5 -0.8 2.2
N 0.5 0.4 2.1
C -0.0 1.1 0.9
Cl -1.8 1.2 1.0
H -1.0 1.1 -1.8
H 0.4 2.1 -1.6
H 0.5 0.6 -2.5
H 0.7 -1.6 -0.9
H -1.0 -1.2 -0.9
H 0.2 -2.6 1.2
H -1.3 -1.6 1.4
H 0.3 2.1 0.9

Transition state (Å), 45.3 kcal/mol above it:
C 0.1 1.2 -1.6
C 0.6 0.4 -0.4
F 2.0 0.3 -0.5
C 0.1 -1.1 -0.4
C -0.2 -1.5 1.1
N 0.5 -0.9 2.1
N 0.6 0.4 2.0
C 0.3 1.0 0.9
Cl -2.2 0.5 0.9
H -1.0 1.3 -1.6
H 0.6 2.1 -1.6
H 0.4 0.6 -2.5
H 0.9 -1.7 -0.8
H -0.8 -1.2 -1.0
H -0.3 -2.6 1.2
H -1.3 -0.9 1.2
H 0.0 2.1 1.0

Product (Å), at 0.3 kcal/mol:
C 0.7 1.2 -1.6
C 0.7 0.2 -0.4
F 2.0 0.3 0.1
C 0.4 -1.2 -0.8
C 0.1 -2.0 0.5
N -0.4 -1.5 1.6
N -0.8 -0.1 1.5
C -0.3 0.7 0.7
Cl -2.9 1.5 3.1
H -0.3 1.2 -2.0
H 1.0 2.2 -1.3
H 1.4 0.9 -2.3
H 1.2 -1.6 -1.3
H -0.5 -1.2 -1.4
H 0.4 -3.0 0.5
H -2.0 0.7 2.6
H -0.6 1.7 0.7

Changing bonds at start, saddle and product (Å; atoms numbered as listed): C5–H16 1.09, 1.28, 4.00; C8–Cl9 1.78, 2.58, 3.69; Cl9–H16 2.85, 1.66, 1.31


C=C(CC(=N)C=O)NC → C=C(C)NC.N#CC=O

Reactant (Å):
C -2.1 1.1 -0.1
C -1.0 0.4 0.2
C -0.2 -0.2 -0.9
C 1.2 0.4 -0.9
N 1.7 1.3 -0.2
C 2.2 -0.1 -2.0
O 1.9 -1.0 -2.8
N -0.6 0.2 1.5
C -0.0 -1.1 1.8
H -2.4 1.4 -1.1
H -2.7 1.5 0.7
H -0.1 -1.3 -0.9
H -0.6 0.0 -1.9
H 1.0 1.6 0.5
H 3.1 0.4 -2.0
H -1.3 0.5 2.2
H 0.2 -1.2 2.9
H -0.7 -2.0 1.6
H 0.9 -1.3 1.3

Transition state (Å), 33.8 kcal/mol above it:
C -1.3 1.7 0.1
C -1.0 0.3 0.1
C -0.3 -0.2 -1.0
C 1.2 0.7 -1.0
N 1.3 1.9 -0.6
C 2.3 -0.2 -1.4
O 2.3 -1.4 -1.6
N -0.9 -0.4 1.3
C -0.3 -1.6 1.5
H -1.8 2.0 -0.8
H -1.7 2.1 1.0
H -0.0 -1.2 -1.0
H -0.7 0.2 -1.9
H -0.2 2.1 -0.1
H 3.2 0.4 -1.6
H -1.3 0.1 2.1
H -0.4 -1.9 2.5
H -0.7 -2.4 0.8
H 0.8 -1.6 1.2

Product (Å), at 8.4 kcal/mol:
C -1.4 1.6 -0.4
C -0.9 0.2 -0.2
C -0.7 -0.6 -1.2
C 2.1 0.8 -0.0
N 1.9 1.4 0.9
C 2.3 -0.1 -1.2
O 2.9 -1.1 -1.1
N -0.8 -0.1 1.2
C -0.3 -1.4 1.6
H -1.4 1.8 -1.5
H -2.3 1.8 0.1
H -0.4 -1.7 -1.0
H -0.9 -0.3 -2.2
H -0.7 2.3 0.1
H 1.9 0.3 -2.1
H -0.6 0.7 1.8
H -0.2 -1.4 2.7
H -0.9 -2.2 1.2
H 0.7 -1.5 1.1

Bond lengths, start to saddle to product (Å; atoms in order): C3–C4 1.51, 1.66, 3.31; N5–H14 1.02, 1.56, 2.88; C1–H14 3.25, 1.24, 1.09